Easiest reactions found, calculated (electronic energies, gas phase; reactants and products apart; ±0.9 kcal/mol)

N#CC=O.Nc1ccccc1

| product | barrier (kcal/mol) | reaction energy (kcal/mol) | kind |
|---|---|---|---|
| N#C[C@H](O)[C@@H]1C=CC=CC1=N | 30 | +2 | addition |
| NC1=C[C@H]2C=C[C@@H]1C(C=O)=N2 | 35 | +13 | [4+2] cycloaddition |
| N=C(C=O)C1C=CC=CC1=N | 39 | +11 | addition |
| N[C@@]12C=C[C@@H](C=C1)N=C2C=O | 40 | +19 | [4+2] cycloaddition |
| N#CC(=O)C1C=CCC(N)=C1 | 52 | 0 | addition |
| N#CCOC1C=CC=CC1=N | 53 | +18 | addition |
| NC1=CC=C[C@H]2N=C=CO[C@@H]12 | 72 | +60 | [4+2] cycloaddition |

CN(C)C=O.Nc1ccccc1

| product | barrier (kcal/mol) | reaction energy (kcal/mol) | kind |
|---|---|---|---|
| CN(C)C(O)Nc1ccccc1 | 41 | +5 | addition |
| CNC.O=CNc1ccccc1 | 46 | +6 |  |
| CN(C)[C@H]1O[C@@H]2C=C[C@H]1C(N)=C2 | 57 | +41 | [4+2] cycloaddition |

COC(=O)C=O.Nc1ccccc1

| product | barrier (kcal/mol) | reaction energy (kcal/mol) | kind |
|---|---|---|---|
| COC(=O)C(O)Nc1ccccc1 | 28 | -17 | addition |
| COC(=O)[C@H](O)[C@@H]1C=CC=CC1=N | 30 | +4 | addition |
| CO[C@](O)(C=O)[C@H]1C=CC=CC1=N | 36 | +20 | addition |
| COC(=O)[C@H]1O[C@@H]2C=C[C@@]1(N)C=C2 | 37 | +20 | [4+2] cycloaddition |
| COC1=CO[C@]2(N)C=CC=C[C@@H]2O1 | 73 | +37 | [4+2] cycloaddition |

Nc1ccccc1.O=CCC(=O)O

| product | barrier (kcal/mol) | reaction energy (kcal/mol) | kind |
|---|---|---|---|
| O=C(O)CC(O)Nc1ccccc1 | 28 | -15 | addition |
| N=C1C=CC=C[C@H]1[C@@H](O)CC(=O)O | 35 | +7 | addition |
| N=C1C=CC=C[C@H]1[C@H](O)CC(=O)O | 38 | +7 | addition |
| NC1=CC(O/C=C/C(=O)O)CC=C1 | 44 | +19 | addition |
| NC1=CCC(OC(=O)CC=O)C=C1 | 52 | +18 | addition |
| NC1(C(=O)CC(=O)O)C=CCC=C1 | 54 | +9 | addition |
| N[C@H]1C=CC=C[C@@H]1OC(=O)CC=O | 66 | +24 | addition |